Computed reactions, easiest found (gas phase, electronic energies; reactants and products apart)

reactant: CC(F)=S.O/C=C/O
product: C[C@@](F)(S)[C@H](O)C=O
reaction energy: -1.30 ± 0.02 eV
barrier: 0.50 ± 0.02 eV

reactant: CC(F)=S.O/C=C/O
product: CC(=S)[C@@H](O)[C@H](O)F
reaction energy: -1.33 ± 0.02 eV
barrier: 0.93 ± 0.02 eV

reactant: CC(F)=S.O/C=C/O
product: C[C@@H](F)S[C@H](O)C=O
reaction energy: -1.21 ± 0.02 eV
barrier: 0.95 ± 0.02 eV

reactant: CC(F)=S.O/C=C/O
product: CC(F)(S)O/C=C/O
reaction energy: -0.61 ± 0.02 eV
barrier: 1.20 ± 0.02 eV

reactant: CC(F)=S.O/C=C/O
product: CC(=S)O/C=C/O.F
reaction energy: -0.44 ± 0.02 eV
barrier: 1.42 ± 0.02 eV

reactant: N=C=C1CC=C1N
product: C=CC(N)=C=C=N
reaction energy: -0.09 ± 0.02 eV
barrier: 1.57 ± 0.02 eV

reactant: N=C=C1CC=C1N
product: N=C=CCC#CN
reaction energy: 0.53 ± 0.02 eV
barrier: 2.28 ± 0.02 eV

reactant: N=C=C1CC=C1N
product: N=CC1=C(N)C=C1
reaction energy: 0.64 ± 0.02 eV
barrier: 3.11 ± 0.02 eV

reactant: N=C=C1CC=C1N
product: N=C=C1CC=[C-][NH2+]1
reaction energy: 1.92 ± 0.02 eV
barrier: 3.45 ± 0.03 eV

reactant: N=C=C1CC=C1N
product: N=C=CCC=C=N
reaction energy: 0.02 ± 0.02 eV
barrier: 3.97 ± 0.02 eV

reactant: N#C/N=C(\C=O)C=S
product: N#CN1SC=C1C=O
reaction energy: 0.48 ± 0.02 eV
barrier: 1.39 ± 0.09 eV

reactant: N#C/N=C(\C=O)C=S
product: N=C=NC(=C=O)C=S
reaction energy: -0.19 ± 0.02 eV
barrier: 2.45 ± 0.03 eV

reactant: N#C/N=C(\C=O)C=S
product: N#C/N=C1\COC1=S
reaction energy: 0.06 ± 0.02 eV
barrier: 3.40 ± 0.03 eV

reactant: C/C=C(/[C@H](C)N)[C@@H](N=O)[SiH2]C
product: C=C[C@]1([C@H](C)N)[C@H]([SiH2]C)N1O
reaction energy: 0.33 ± 0.03 eV
barrier: 1.58 ± 0.03 eV

reactant: C/C=C(/[C@H](C)N)[C@@H](N=O)[SiH2]C
product: C/C=C(\C(=[NH+]/[O-])[SiH2]C)C(C)N
reaction energy: -0.43 ± 0.03 eV
barrier: 1.92 ± 0.03 eV

reactant: C/C=C(/[C@H](C)N)[C@@H](N=O)[SiH2]C
product: C[SiH2]C1=NO[C@@H](C)[C@@H]1[C@H](C)N
reaction energy: -1.43 ± 0.03 eV
barrier: 2.38 ± 0.03 eV

reactant: C/C=C(/[C@H](C)N)[C@@H](N=O)[SiH2]C
product: C/C=C(/[C@H](C)N)[C@H](C)[SiH2]N=O
reaction energy: 0.10 ± 0.09 eV
barrier: 3.26 ± 0.09 eV

reactant: S=C1COCCC1(Cl)Br
product: [S-][C@@H]1C[O+]=CC[C@@]1(Cl)Br
reaction energy: 2.24 ± 0.09 eV
barrier: 2.37 ± 0.03 eV

reactant: S=C1COCCC1(Cl)Br
product: Cl.S=C1COCC=C1Br
reaction energy: 0.47 ± 0.03 eV
barrier: 2.40 ± 0.03 eV

reactant: S=C1COCCC1(Cl)Br
product: C=C(S)C(Cl)(Br)CC=O
reaction energy: 0.16 ± 0.03 eV
barrier: 2.48 ± 0.03 eV

reactant: S=C1COCCC1(Cl)Br
product: SC1=COCCC1(Cl)Br
reaction energy: -0.27 ± 0.03 eV
barrier: 2.60 ± 0.03 eV

reactant: S=C1COCCC1(Cl)Br
product: C=CC(Cl)(Br)C(=S)CO
reaction energy: 0.55 ± 0.03 eV
barrier: 3.32 ± 0.03 eV

reactant: S=C1COCCC1(Cl)Br
product: OCCC(Cl)(Br)C1=CS1
reaction energy: 1.85 ± 0.03 eV
barrier: 4.12 ± 0.03 eV

reactant: S=C1COCCC1(Cl)Br
product: CCC(Cl)(Br)C(=S)C=O
reaction energy: 0.11 ± 0.03 eV
barrier: 4.12 ± 0.09 eV

reactant: BC1=C=C(Br)CCC1
product: BC1(Br)C#CCCC1
reaction energy: 0.70 ± 0.02 eV
barrier: 1.10 ± 0.03 eV

reactant: BC1=C=C(Br)CCC1
product: BC#CC(=C)Br.C=C
reaction energy: 0.67 ± 0.03 eV
barrier: 1.83 ± 0.03 eV

reactant: BC1=C=C(Br)CCC1
product: BC1=CCCC#C1.Br
reaction energy: 1.45 ± 0.03 eV
barrier: 2.51 ± 0.03 eV

reactant: BC1=C=C(Br)CCC1
product: BC(C#CBr)CC=C
reaction energy: 0.36 ± 0.03 eV
barrier: 2.83 ± 0.02 eV

reactant: C[C@@]1(C=O)[C@H](O)N1O
product: C/C(=C/O)N(O)C=O
reaction energy: -0.94 ± 0.02 eV
barrier: 0.69 ± 0.02 eV

reactant: C[C@@]1(C=O)[C@H](O)N1O
product: CC(=C\[O-])/[N+](O)=C\O
reaction energy: 0.52 ± 0.02 eV
barrier: 1.62 ± 0.03 eV

reactant: C[C@@]1(C=O)[C@H](O)N1O
product: CC1=NC1O.O=CO
reaction energy: -1.07 ± 0.02 eV
barrier: 2.27 ± 0.03 eV

reactant: C[C@@]1(C=O)[C@H](O)N1O
product: C[C@@]12[C@H](O)O[C@@H]1N2O
reaction energy: 0.69 ± 0.02 eV
barrier: 2.88 ± 0.03 eV

reactant: C=CC1=CC(O)C2=C1CCC2
product: C=CC1=C2CCCC2(O)C=C1
reaction energy: -0.04 ± 0.02 eV
barrier: 2.14 ± 0.02 eV

reactant: C=CC1=CC(O)C2=C1CCC2
product: C=CC1=C2CCC[C@@H]2[C@H]2O[C@@H]12
reaction energy: 0.58 ± 0.02 eV
barrier: 3.11 ± 0.02 eV

reactant: C=CC1=CC(O)C2=C1CCC2
product: O[C@@H]1[C@@H]2C3=C4CCC[C@@]41C[C@@H]32
reaction energy: 2.77 ± 0.02 eV
barrier: 3.84 ± 0.03 eV